Calculated reactions, lowest barriers found (gas phase, no zero-point energy; reactants and products apart; closed-shell steps only)

**C=C=C=NSS.CC(NO)ON**
→ C=C([C]NSS)N(O)C(C)ON: Ea = 23.8 ± 0.8 kcal/mol; energy change -3.9 ± 0.9 kcal/mol

**COCC(CC#N)C(=O)O**
→ COCC1CC(=N)OC1=O: Ea = 67.8 ± 0.7 kcal/mol; energy change 1.5 ± 0.7 kcal/mol
→ COCCCC#N.O=C=O: Ea = 81.9 ± 0.7 kcal/mol; energy change -7.2 ± 0.7 kcal/mol
→ COCC(=C=O)CC#N.O: Ea = 82.2 ± 0.7 kcal/mol; energy change 38.6 ± 0.7 kcal/mol
→ COCC(C=C=N)C(=O)O: Ea = 94.0 ± 0.7 kcal/mol; energy change 26.4 ± 0.7 kcal/mol
→ COCC1CC(O)=NC1=O: Ea = 102.2 ± 0.7 kcal/mol; energy change -1.5 ± 0.7 kcal/mol

**C[C@H](C(=O)O)[C@@H]1CO1**
→ C/C=C/CO.O=C=O: Ea = 35.9 ± 0.3 kcal/mol; energy change -16.1 ± 0.3 kcal/mol
→ C/C(=C\CO)C(=O)O: Ea = 58.0 ± 0.3 kcal/mol; energy change -11.8 ± 0.3 kcal/mol
→ CC(CC=O)C(=O)O: Ea = 61.0 ± 2.0 kcal/mol; energy change -22.6 ± 0.3 kcal/mol
→ CC(=O)C(C)C(=O)O: Ea = 61.8 ± 2.0 kcal/mol; energy change -27.6 ± 0.3 kcal/mol
→ CCC1CO1.O=C=O: Ea = 75.8 ± 0.3 kcal/mol; energy change -5.5 ± 0.3 kcal/mol
→ CC(=C(O)O)C1CO1: Ea = 76.7 ± 0.3 kcal/mol; energy change 23.7 ± 0.3 kcal/mol
→ CC(=C=O)C1CO1.O: Ea = 80.8 ± 0.3 kcal/mol; energy change 37.1 ± 0.3 kcal/mol

**CC(C)=C(C)OC(F)C(=O)O**
→ CC(=O)C(C)(C)O/C(O)=C/F: Ea = 47.5 ± 0.8 kcal/mol; energy change 16.9 ± 0.8 kcal/mol
→ CC(C)=C(C)OC(F)=C=O.O: Ea = 86.7 ± 0.8 kcal/mol; energy change 55.2 ± 0.8 kcal/mol

**N[NH+]([BH2-]CC=O)/C=N/CO**
→ OC/N=C/[NH+]1[BH2-]CC(O)N1: Ea = 50.4 ± 0.7 kcal/mol; energy change 0.4 ± 0.7 kcal/mol
→ N[NH+]1[BH2-]CC(O)OC/N=C/1: Ea = 51.8 ± 0.7 kcal/mol; energy change 15.1 ± 0.7 kcal/mol

**C=CN1C(=O)CSC1C**
→ C=CSCC(=O)/N=C/C: Ea = 60.2 ± 0.6 kcal/mol; energy change 22.8 ± 0.6 kcal/mol
→ C=CN1C(O)=CSC1C: Ea = 72.6 ± 0.6 kcal/mol; energy change 26.6 ± 0.7 kcal/mol
→ C/C=N\C(C)SC=C=O: Ea = 86.3 ± 0.6 kcal/mol; energy change 34.0 ± 0.6 kcal/mol
→ C=CN(C(=C)O)C(C)=S: Ea = 98.6 ± 0.7 kcal/mol; energy change 28.6 ± 0.6 kcal/mol
→ C=C/N=C/SCC(C)=O: Ea = 100.8 ± 0.6 kcal/mol; energy change 23.6 ± 0.6 kcal/mol
→ C=C[N+]1=C(C)SC[C-]1O: Ea = 101.3 ± 0.7 kcal/mol; energy change 64.5 ± 0.6 kcal/mol

**C=C1SC12CN2.OCC1C=NC1**
→ C[C@]1([C@H]2N=C[C@H]2CO)S[C@]12CN2: Ea = 31.6 ± 0.8 kcal/mol; energy change -41.4 ± 0.8 kcal/mol
→ C[C@]1([C@@H]2N=C[C@H]2CO)S[C@]12CN2: Ea = 33.0 ± 0.8 kcal/mol; energy change -40.3 ± 0.8 kcal/mol

**CC(CCl)C(=O)O**
→ C=C(C)C(=O)O.Cl: Ea = 60.3 ± 0.5 kcal/mol; energy change 15.7 ± 0.5 kcal/mol
→ C=CC.O=C(O)Cl: Ea = 77.4 ± 0.5 kcal/mol; energy change 27.9 ± 0.5 kcal/mol
→ CCCCl.O=C=O: Ea = 78.0 ± 0.5 kcal/mol; energy change -5.1 ± 0.5 kcal/mol
→ CC(Cl)CC(=O)O: Ea = 79.8 ± 0.5 kcal/mol; energy change -2.0 ± 0.5 kcal/mol
→ CC(=C=O)CCl.O: Ea = 79.9 ± 0.5 kcal/mol; energy change 37.9 ± 0.5 kcal/mol
→ CCC(Cl)C(=O)O: Ea = 79.9 ± 0.5 kcal/mol; energy change 2.6 ± 0.5 kcal/mol
→ C[C@H]1[C@@H](Cl)C1(O)O: Ea = 87.7 ± 0.5 kcal/mol; energy change 38.6 ± 0.5 kcal/mol